Computed reactions, easiest found (gas phase, no zero-point energy; products apart; ±2 kJ/mol)

reaction, barrier, reaction energy (kJ/mol)
C[C@H]1N[C@H](C)C1(O)F>>C[C@H]1N[C@H](C)C1=O.F  182  36
C[C@H]1N[C@H](C)C1(O)F>>CCNC(C)C(=O)F  316  -75